Loss of ethylene, calculated reaction energy and barrier (gas phase, electronic energies; products apart; closed-shell steps only; from a machine-learned potential, ±0.6 kcal/mol)

(reaction energy, barrier; kcal/mol)
CCOC=C=C(C)CO | C/C(=C/C=O)CO.C=C | -4 | 51
C#CC(N)(C#N)CC | C=C.C=C=C(N)C#N | +22 | 57
C=C(CC)C1(CC)CC1=O | C=C.CC/C(C)=C1\CC1=O | +33 | 63
CCC(N)(C#N)CC(N)=O | C=C.N=C=C(N)CC(N)=O | +56 | 71
CCC(N)(C#N)CC(F)(F)F | C=C.N=C=C(N)CC(F)(F)F | +55 | 72
C=CC(N)(C#N)CC(C)C | C=C.CC(C)CC(=N)C#N | +20 | 110